Calculated reaction path (electronic energies, gas phase; ±0.6 kcal/mol)

CN(C#CCl)C1CCN1 → C1=NCC1.CN=C=CCl

Start (Å)
C -0.52 1.73 -1.02
N 0.09 0.82 -0.05
C 1.24 1.29 0.49
C 2.25 1.69 0.99
Cl 3.60 2.26 1.74
C 0.19 -0.57 -0.56
C -1.16 -1.29 -0.43
C -0.61 -1.85 0.89
N 0.74 -1.50 0.41
H 0.08 1.82 -1.93
H -1.51 1.35 -1.29
H -0.63 2.71 -0.57
H 0.70 -0.56 -1.53
H -2.04 -0.66 -0.39
H -1.29 -2.06 -1.19
H -0.94 -1.26 1.75
H -0.76 -2.91 1.09
H 1.39 -1.10 1.08

Saddle point (Å), 32.9 kcal/mol above the start
C -0.19 2.01 -1.54
N -0.23 1.32 -0.25
C 0.79 1.37 0.49
C 1.79 0.87 1.11
Cl 2.62 1.28 2.55
C -0.07 -0.92 -0.70
C -1.29 -1.46 0.00
C -0.27 -1.73 1.15
N 0.81 -1.33 0.20
H 0.80 1.97 -2.00
H -0.92 1.55 -2.21
H -0.48 3.05 -1.41
H 0.16 -0.60 -1.70
H -2.07 -0.74 0.20
H -1.69 -2.36 -0.45
H -0.35 -1.03 1.98
H -0.18 -2.75 1.50
H 1.60 -0.58 0.55

Product (Å), -3.1 kcal/mol from the start
C -0.41 2.36 -0.89
N -0.29 1.58 0.34
C 0.81 1.26 0.78
C 1.93 0.84 1.32
Cl 2.74 1.79 2.52
C 0.04 -1.51 -1.20
C -1.28 -1.62 -0.49
C -0.34 -1.97 0.69
N 0.83 -1.79 -0.23
H 0.56 2.65 -1.29
H -0.95 1.76 -1.62
H -1.01 3.24 -0.67
H 0.33 -1.26 -2.22
H -1.83 -0.68 -0.38
H -1.94 -2.41 -0.83
H -0.32 -1.25 1.51
H -0.41 -2.98 1.07
H 2.36 -0.10 1.05

Bond lengths, start to saddle to product (Å; atoms in order): N2-C6 1.48, 2.29, 3.46; N9-H18 1.01, 1.15, 2.60; C4-H18 2.92, 1.57, 1.08